Computed reactant, transition state and product (gas phase, no zero-point energy; ±0.7 kcal/mol)

COC(C)OC(=N)C(C)=C=O → CC(=C=O)C#N.COC(C)O

22
reactant, positions in Å
C -0.70 -0.28 -2.77
O -1.35 0.72 -2.01
C -1.37 0.45 -0.65
C -2.20 1.49 0.03
O -0.01 0.50 -0.19
C 0.35 -0.26 0.88
N -0.39 -0.92 1.68
C 1.80 -0.24 1.07
C 2.44 -0.98 2.21
C 2.53 0.44 0.20
O 3.20 1.03 -0.54
H -1.14 -1.26 -2.58
H 0.37 -0.32 -2.55
H -0.84 -0.02 -3.81
H -1.74 -0.57 -0.48
H -1.79 2.47 -0.20
H -2.19 1.35 1.11
H -3.23 1.44 -0.33
H -1.37 -0.84 1.47
H 2.21 -2.04 2.13
H 3.51 -0.84 2.21
H 2.04 -0.62 3.16

22
transition state, 63.3 kcal/mol above the reactant
C -0.97 -0.55 -3.07
O -0.99 0.49 -2.11
C -1.35 0.02 -0.83
C -1.54 1.25 0.03
O -0.41 -0.88 -0.32
C 0.69 -1.04 1.25
N 0.21 -2.11 1.52
C 1.57 0.06 1.42
C 2.28 0.27 2.73
C 1.77 0.84 0.37
O 1.97 1.57 -0.50
H -1.94 -1.05 -3.12
H -0.20 -1.29 -2.84
H -0.76 -0.09 -4.03
H -2.30 -0.53 -0.92
H -0.64 1.86 0.00
H -1.75 0.95 1.06
H -2.37 1.85 -0.34
H -0.51 -1.94 0.56
H 2.85 -0.61 3.01
H 2.96 1.12 2.66
H 1.56 0.48 3.52

22
product, 7.2 kcal/mol relative to the reactant
C -1.09 -0.48 -3.31
O -1.20 0.59 -2.39
C -1.46 0.16 -1.09
C -1.67 1.39 -0.24
O -0.35 -0.59 -0.62
C 0.81 -1.32 1.89
N 0.09 -2.23 1.94
C 1.70 -0.22 1.88
C 2.56 0.09 3.10
C 1.80 0.54 0.80
O 1.98 1.27 -0.08
H -2.00 -1.09 -3.31
H -0.24 -1.11 -3.08
H -0.97 -0.03 -4.29
H -2.34 -0.49 -1.08
H -0.77 2.01 -0.29
H -1.86 1.10 0.79
H -2.52 1.97 -0.61
H -0.67 -1.36 -0.14
H 3.24 -0.74 3.31
H 3.14 0.99 2.93
H 1.93 0.25 3.97

Bond lengths, start to saddle to product (Å; atoms in order): O5-C6 1.36, 1.92, 2.86; N7-H19 1.01, 1.21, 2.38; O5-H19 2.53, 1.38, 0.96


CC1(CCCl)CN1 → CC12CC[NH+]1C2.[Cl-] (loss of chloride)

17
reactant, positions in Å
C 0.35 -1.36 1.27
C 0.24 -0.18 0.35
C -0.77 -0.37 -0.76
C -0.84 0.77 -1.75
Cl -1.96 0.37 -3.08
C 0.54 1.16 0.90
N 1.48 0.51 -0.04
H -0.60 -1.59 1.74
H 1.08 -1.17 2.06
H 0.67 -2.25 0.72
H -1.76 -0.53 -0.32
H -0.51 -1.28 -1.30
H 0.13 0.97 -2.19
H -1.23 1.68 -1.30
H 0.06 2.04 0.52
H 0.83 1.21 1.95
H 2.26 0.11 0.47

17
transition state, 44.1 kcal/mol above the reactant
C 0.46 -1.50 1.26
C 0.00 -0.27 0.54
C -0.92 -0.28 -0.67
C -0.08 0.72 -1.46
Cl -1.75 0.57 -3.31
C 0.17 1.08 1.11
N 0.97 0.70 -0.07
H -0.37 -1.91 1.83
H 1.27 -1.28 1.95
H 0.80 -2.26 0.55
H -1.94 0.04 -0.49
H -0.94 -1.24 -1.18
H 0.55 0.35 -2.25
H -0.38 1.75 -1.54
H -0.57 1.85 0.92
H 0.73 1.17 2.03
H 1.97 0.62 0.03

17
product, 42.6 kcal/mol relative to the reactant
C 0.46 -1.51 1.28
C -0.02 -0.29 0.57
C -0.92 -0.27 -0.67
C 0.02 0.73 -1.35
Cl -1.82 0.53 -3.39
C 0.15 1.07 1.11
N 0.93 0.70 -0.09
H -0.37 -1.93 1.85
H 1.27 -1.29 1.97
H 0.79 -2.27 0.57
H -1.93 0.07 -0.52
H -0.94 -1.21 -1.21
H 0.56 0.34 -2.20
H -0.34 1.73 -1.54
H -0.59 1.83 0.93
H 0.76 1.18 2.00
H 1.94 0.67 -0.06

Bond lengths, start to saddle to product (Å; atoms in order): C4-Cl5 1.79, 2.50, 2.75; C4-N7 2.89, 1.74, 1.56


C[C@]1(O)C[C@@H](CSCF)C1 → CC(=O)CC(C)CSCF

23
reactant, positions in Å
C 1.93 2.37 -0.11
C 1.70 0.93 -0.50
O 2.91 0.48 -1.07
C 0.40 0.72 -1.32
C -0.32 0.36 -0.00
C -1.31 -0.78 -0.04
S -1.77 -1.23 1.66
C -2.93 -2.53 1.31
F -4.12 -2.05 0.78
C 1.07 0.08 0.63
H 2.73 2.42 0.62
H 1.03 2.80 0.33
H 2.21 2.95 -0.98
H 2.80 -0.45 -1.30
H 0.49 -0.16 -1.96
H 0.03 1.56 -1.91
H -0.78 1.24 0.45
H -0.87 -1.65 -0.53
H -2.22 -0.49 -0.58
H -3.15 -3.02 2.25
H -2.52 -3.23 0.59
H 1.25 0.39 1.65
H 1.33 -0.97 0.51

23
transition state, 74.3 kcal/mol above the reactant
C 1.94 2.42 -0.17
C 1.74 1.06 -0.79
O 2.81 0.47 -1.32
C 0.34 0.77 -1.33
C -0.22 0.31 0.03
C -1.25 -0.80 -0.06
S -1.72 -1.32 1.62
C -2.88 -2.60 1.20
F -4.05 -2.09 0.67
C 1.13 -0.07 0.66
H 2.83 2.42 0.45
H 1.07 2.76 0.39
H 2.10 3.10 -1.01
H 2.29 -0.01 -0.22
H 0.40 -0.05 -2.04
H -0.15 1.63 -1.79
H -0.64 1.15 0.57
H -0.83 -1.66 -0.59
H -2.14 -0.46 -0.59
H -3.12 -3.13 2.11
H -2.45 -3.27 0.46
H 1.34 0.29 1.66
H 1.33 -1.15 0.58

23
product, -14.0 kcal/mol relative to the reactant
C 1.67 2.72 -0.72
C 1.83 1.32 -1.26
O 2.90 0.94 -1.70
C 0.62 0.42 -1.25
C 0.21 0.02 0.17
C -1.05 -0.83 0.10
S -1.70 -1.16 1.76
C -3.15 -2.08 1.31
F -4.13 -1.30 0.72
C 1.35 -0.72 0.88
H 2.51 2.96 -0.07
H 0.74 2.86 -0.18
H 1.70 3.41 -1.56
H 2.25 -0.12 0.91
H 0.85 -0.47 -1.84
H -0.21 0.95 -1.72
H -0.03 0.92 0.74
H -0.84 -1.79 -0.39
H -1.82 -0.31 -0.47
H -3.56 -2.51 2.22
H -2.90 -2.87 0.60
H 1.08 -0.98 1.90
H 1.58 -1.64 0.35

Bond lengths, start to saddle to product (Å; atoms in order): C2-C10 1.54, 1.94, 3.00; O3-H14 0.96, 1.31, 2.88; C10-H14 2.65, 1.46, 1.09